Isomers by computed energy, kJ/mol (gas phase, electronic energies; best shapes found; from a machine-learned potential, ±2 kJ/mol)

isomer,energy
C=C=C(CN)SC,0
CSCC#CCN,6
CSC/C=C1\CN1,40
CSC=C=[C-]C[NH3+],237